Calculated relative energies of isomers, kcal/mol (gas phase, no zero-point energy; best shapes found; from a machine-learned potential, ±0.7 kcal/mol)

| isomer | energy |
|---|---|
| O=C=C(C[SiH3])c1cccs1 | 0.0 |
| O=CC1(c2cccs2)C[SiH2]1 | 2.9 |
| O=C1[SiH2]C/C1=C1\CC=CS1 | 7.8 |
| O=C1C(C[SiH3])=C2C=CC1S2 | 64.6 |
| O=C1C(C[SiH3])=C=CC1C=S | 69.7 |